Calculated reaction energies (gas phase, electronic energies; relative to separate molecules; closed-shell steps only; machine-learned potential, ±0.8 kcal/mol)

Start: CC/C(O)=[O+]/CSC
* CCC(=O)OC[SH+]C, reaction energy +3.7 kcal/mol  ([1,5] hydrogen shift)

* * *

Start: C/C(S)=C/P.NC1=NCNO1
* C[C@](S)(CP)[C@@]1(N)N=CNO1, reaction energy -16.5 kcal/mol  (addition)

* * *

Start: C#CC(=C)O.C[C@H]1S[C@@H]2NN12
* CC(O)=C=C[C@@]12NN1[C@@H](C)S2, reaction energy -32.8 kcal/mol  (addition)